Calculated reaction energies (gas phase, no zero-point energy; reactants and products apart; closed-shell steps only)

**CS/C(C)=C/S.OCC(F)(Cl)Cl**
1. CSC(C)(CS)OCC(F)(Cl)Cl; reaction energy -57 ± 4 kJ/mol  (addition)
2. CS[C@H](C)[C@@H](S)OCC(F)(Cl)Cl; reaction energy -48 ± 4 kJ/mol  (addition)

* * *

**CC(C)=C(Cl)C(O)Cl**
1. CC(C)=C(Cl)C=O.Cl; reaction energy +39 ± 2 kJ/mol  (loss of hydrogen chloride)
2. CC(C)C(Cl)(Cl)C=O; reaction energy -12 ± 2 kJ/mol
3. CC(C)=C=C(O)Cl.Cl; reaction energy +140 ± 2 kJ/mol  (loss of hydrogen chloride)
4. C=C(C)[C@H](Cl)[C@@H](O)Cl; reaction energy +3 ± 2 kJ/mol  ([1,3] hydrogen shift)
5. CC(C)(O)/C(Cl)=C\Cl; reaction energy +27 ± 2 kJ/mol  ([1,3] shift of a group)

* * *

**C/C=C/C(C)(C)C(C)O**
1. C=CO.CCC=C(C)C; reaction energy +100 ± 2 kJ/mol
2. C=CC(C)(C)/C=C/C.O; reaction energy +68 ± 2 kJ/mol  (loss of water)
3. CC[C@H]1O[C@@H](C)C1(C)C; reaction energy +25 ± 2 kJ/mol
4. C[C@H]1CC(C)(C)[C@H](C)O1; reaction energy -48 ± 2 kJ/mol
5. C/C=C/C(C)C.CC=O; reaction energy +64 ± 2 kJ/mol  (loss of acetaldehyde)
6. C.C/C=C/C(C)(C)C=O; reaction energy +48 ± 2 kJ/mol  (loss of methane)
7. CC[C@H]1C[C@H](O)C1(C)C; reaction energy +21 ± 2 kJ/mol
8. C/C=C/C(C)C.C=CO; reaction energy +103 ± 2 kJ/mol

* * *

**CC1CC=NS1**
1. CC1C=CN=[SH]1; reaction energy +173 ± 2 kJ/mol  ([1,4] hydrogen shift)
2. C=CC/C=N\S; reaction energy +103 ± 2 kJ/mol
3. [C-]#[N+]SC(C)C; reaction energy +100 ± 2 kJ/mol
4. C1=NSCCC1; reaction energy +11 ± 2 kJ/mol

* * *

**C=C=C(S)/C(C)=N\C**
1. C=C/C(S)=C(/C)N=C; reaction energy -60 ± 2 kJ/mol  ([1,5] hydrogen shift)
2. C=CC(=S)/C(C)=N\C; reaction energy -74 ± 2 kJ/mol  ([1,3] hydrogen shift)
3. C/C=N/C.C=C=C=S; reaction energy +99 ± 2 kJ/mol

* * *

**CN/C=C1/NCCOC1=O**
1. C/N=C/C1=C(O)OCCN1; reaction energy +47 ± 3 kJ/mol  ([1,5] hydrogen shift)
2. CNCC1=NCCOC1=O; reaction energy +11 ± 3 kJ/mol  ([1,3] hydrogen shift)
3. CN[C@H]1[C@H]2C(=O)OCCN12; reaction energy +81 ± 3 kJ/mol
4. CN/C=C(\C=O)NCC=O; reaction energy +73 ± 3 kJ/mol
5. C=[NH+]CC1=C([O-])OCCN1; reaction energy +197 ± 3 kJ/mol  ([1,3] hydrogen shift)

* * *

**CCOCCC1ON1S**
1. CCOCCN(S)C=O; reaction energy -238 ± 3 kJ/mol
2. CCOCCC(O)N=S; reaction energy -127 ± 9 kJ/mol
3. CCOCCC(=O)NS; reaction energy -269 ± 3 kJ/mol

* * *

**CCC1=NCC=C1COC**
1. CCC1=C(COC)CC=N1; reaction energy +12 ± 3 kJ/mol  ([1,5] hydrogen shift)
2. CCc1[nH]ccc1COC; reaction energy -46 ± 3 kJ/mol  ([1,5] hydrogen shift)
3. C=C1CCN=C1CC.C=O; reaction energy +50 ± 3 kJ/mol  (loss of formaldehyde)
4. C/C=C1/NCC=C1COC; reaction energy +46 ± 3 kJ/mol  ([1,3] hydrogen shift)

* * *

**C/C=C\[C@H](C)O[C@@H](C)NC**
1. C/C=C/CC.CNC(C)=O; reaction energy -57 ± 3 kJ/mol
2. C=C/C=C\C.CNC(C)O; reaction energy +59 ± 3 kJ/mol
3. CC=C=CC.CNC(C)O; reaction energy +112 ± 3 kJ/mol

* * *

**N/C(F)=C(\N)S.NC(F)=C=C=O**
1. NC(=S)C(N)(F)C(=O)/C=C(/N)F; reaction energy -213 ± 4 kJ/mol  (addition)
2. N=C(F)[C@](N)(S)[C@@](N)(F)C=C=O; reaction energy -134 ± 4 kJ/mol  (addition)
3. N=C(F)C(N)(S)C(=O)/C=C(/N)F; reaction energy -159 ± 4 kJ/mol  (addition)
4. N=C(F)C(N)(S)C(O)=C=C(N)F; reaction energy -32 ± 4 kJ/mol  (addition)
5. N/C(S)=C(/F)NC(N)(F)C=C=O; reaction energy -92 ± 4 kJ/mol  (addition)

* * *

**C=C=C(Cl)SC.CC/C=N/SC**
1. C=CC(Cl)(SC)N(/C=C/C)SC; reaction energy -107 ± 4 kJ/mol  (addition)

* * *

**CC1COCN=C1N**
1. CC1COCNC1=N; reaction energy +16 ± 2 kJ/mol  ([1,3] hydrogen shift)
2. C=C(C)/C(N)=N\CO; reaction energy +54 ± 2 kJ/mol
3. C=N[C@H](N)[C@H](C)C=O; reaction energy +72 ± 2 kJ/mol
4. C.NC1=CCOC=N1; reaction energy +77 ± 2 kJ/mol  (loss of methane)
5. CCCOCN=C=N; reaction energy +93 ± 2 kJ/mol